Computed reactions, easiest found (gas phase, electronic energies; reactants and products apart; closed-shell steps only)

Reactant: CCCC1CN1CC
Product: [CH2-]/[N+](=C\CCC)CC
Barrier: 210 ± 2 kJ/mol
Reaction energy: 87 ± 2 kJ/mol

Reactant: CCCC1CN1CC
Product: CCCC1[CH-][NH+]1CC
Barrier: 276 ± 2 kJ/mol
Reaction energy: 210 ± 2 kJ/mol

Reactant: CCCC1CN1CC
Product: C/C=N/C(C)CCC
Barrier: 285 ± 9 kJ/mol
Reaction energy: -79 ± 2 kJ/mol

Reactant: CCCC1CN1CC
Product: CC/C=C\CNCC
Barrier: 297 ± 2 kJ/mol
Reaction energy: -23 ± 2 kJ/mol

Reactant: CCCC1CN1CC
Product: C/C=N\C(C)CCC
Barrier: 302 ± 9 kJ/mol
Reaction energy: -64 ± 2 kJ/mol

Reactant: CCCC1CN1CC
Product: C=C.CCCC1CN1
Barrier: 310 ± 2 kJ/mol
Reaction energy: 99 ± 2 kJ/mol


Reactant: C/C(S)=C(\O)C(C)(C)CCO
Product: C.CC(=S)/C(O)=C(/C)CCO
Barrier: 258 ± 3 kJ/mol
Reaction energy: 23 ± 3 kJ/mol

Reactant: C/C(S)=C(\O)C(C)(C)CCO
Product: CC(S)C(=O)C(C)(C)CCO
Barrier: 277 ± 3 kJ/mol
Reaction energy: -64 ± 3 kJ/mol

Reactant: C/C(S)=C(\O)C(C)(C)CCO
Product: C=CC(C)(C)/C(O)=C(/C)S.O
Barrier: 296 ± 3 kJ/mol
Reaction energy: 43 ± 3 kJ/mol

Reactant: C/C(S)=C(\O)C(C)(C)CCO
Product: CC(C)CCO.CC(S)=C=O
Barrier: 371 ± 3 kJ/mol
Reaction energy: 58 ± 3 kJ/mol

Reactant: C/C(S)=C(\O)C(C)(C)CCO
Product: C/C(S)=C(\O)C(C)(C)C.C=O
Barrier: 382 ± 3 kJ/mol
Reaction energy: 74 ± 3 kJ/mol

Reactant: C/C(S)=C(\O)C(C)(C)CCO
Product: C.CC(C)(CCO)C(O)=C=S
Barrier: 416 ± 3 kJ/mol
Reaction energy: 91 ± 3 kJ/mol


Reactant: CCC(C)P(F)SC
Product: CC/C(C)=P\SC.F
Barrier: 268 ± 2 kJ/mol
Reaction energy: 150 ± 2 kJ/mol

Reactant: CCC(C)P(F)SC
Product: CCC(SC)P(C)F
Barrier: 351 ± 2 kJ/mol
Reaction energy: 53 ± 2 kJ/mol

Reactant: CCC(C)P(F)SC
Product: CCP(F)C(C)SC
Barrier: 358 ± 2 kJ/mol
Reaction energy: 57 ± 2 kJ/mol


Reactant: C/C=C/C(=O)COC(=O)OCl
Product: CC1C=C(COC(=O)OCl)O1
Barrier: 216 ± 3 kJ/mol
Reaction energy: 108 ± 3 kJ/mol

Reactant: C/C=C/C(=O)COC(=O)OCl
Product: C/C=C/C1=COC(O)(OCl)O1
Barrier: 236 ± 3 kJ/mol
Reaction energy: 61 ± 3 kJ/mol

Reactant: C/C=C/C(=O)COC(=O)OCl
Product: C/C=C/C(O)=C\OC(=O)OCl
Barrier: 277 ± 3 kJ/mol
Reaction energy: 47 ± 3 kJ/mol

Reactant: C/C=C/C(=O)COC(=O)OCl
Product: C[C@H]1C=C2CO[C@](OCl)(O2)O1
Barrier: 280 ± 3 kJ/mol
Reaction energy: 189 ± 3 kJ/mol

Reactant: C/C=C/C(=O)COC(=O)OCl
Product: CC=C=C(O)COC(=O)OCl
Barrier: 311 ± 3 kJ/mol
Reaction energy: 107 ± 3 kJ/mol

Reactant: C/C=C/C(=O)COC(=O)OCl
Product: CC=C=C1COC(O)(OCl)O1
Barrier: 323 ± 3 kJ/mol
Reaction energy: 140 ± 3 kJ/mol


Reactant: [N-]=[N+]=Cc1ccc(CO)cc1
Product: OCC1=C[C@H]2N3N=C[C@]23C=C1
Barrier: 320 ± 9 kJ/mol
Reaction energy: 244 ± 3 kJ/mol


Reactant: C=CN(C)NC.CPOC(=O)Cl
Product: C=CN(C)N(C)C(O)(Cl)OPC
Barrier: 139 ± 4 kJ/mol
Reaction energy: -14 ± 4 kJ/mol

Reactant: C=CN(C)NC.CPOC(=O)Cl
Product: CNN(C)C(COPC)C(=O)Cl
Barrier: 246 ± 4 kJ/mol
Reaction energy: -38 ± 4 kJ/mol


Reactant: C=Cc1ccc(Br)cc1
Product: BrC1=CC2CC=C2C=C1
Barrier: 254 ± 3 kJ/mol
Reaction energy: 184 ± 3 kJ/mol


Reactant: NOCC1OCC1=O
Product: O[C@]12CO[C@H]1CON2
Barrier: 134 ± 2 kJ/mol
Reaction energy: -30 ± 2 kJ/mol

Reactant: NOCC1OCC1=O
Product: N.O=CC1OCC1=O
Barrier: 256 ± 2 kJ/mol
Reaction energy: -120 ± 2 kJ/mol

Reactant: NOCC1OCC1=O
Product: NO/C=C/C(=O)CO
Barrier: 281 ± 2 kJ/mol
Reaction energy: -77 ± 2 kJ/mol

Reactant: NOCC1OCC1=O
Product: C=C1OCC1=O.NO
Barrier: 289 ± 2 kJ/mol
Reaction energy: 51 ± 2 kJ/mol

Reactant: NOCC1OCC1=O
Product: NO/C=C/OCC=O
Barrier: 297 ± 2 kJ/mol
Reaction energy: 31 ± 2 kJ/mol

Reactant: NOCC1OCC1=O
Product: O=C1COCCON1
Barrier: 333 ± 2 kJ/mol
Reaction energy: -112 ± 2 kJ/mol

Reactant: NOCC1OCC1=O
Product: NOCC1OC=C1O
Barrier: 341 ± 2 kJ/mol
Reaction energy: 84 ± 2 kJ/mol

Reactant: NOCC1OCC1=O
Product: NOCC=O.[C]1CO1
Barrier: 363 ± 3 kJ/mol
Reaction energy: 293 ± 2 kJ/mol

Reactant: NOCC1OCC1=O
Product: C=O.NOCC1[C]O1
Barrier: 363 ± 3 kJ/mol
Reaction energy: 302 ± 2 kJ/mol


Reactant: CSC1(C)CC1.O=c1[nH][nH]c(=S)o1
Product: CSC(C)(C)Cn1[nH]c(=S)oc1=O
Barrier: 231 ± 4 kJ/mol
Reaction energy: -137 ± 4 kJ/mol


Reactant: C#Cc1ccc(C(=O)OC)cc1
Product: C#Cc1ccc([C]O)cc1.C=O
Barrier: 441 ± 2 kJ/mol
Reaction energy: 376 ± 2 kJ/mol


Reactant: C=C(C)CN(C)[SiH2]C
Product: C=C(C)C.C=N[SiH2]C
Barrier: 244 ± 2 kJ/mol
Reaction energy: 78 ± 2 kJ/mol

Reactant: C=C(C)CN(C)[SiH2]C
Product: CN1CC(C)(C)[SiH]1C
Barrier: 245 ± 2 kJ/mol
Reaction energy: -28 ± 2 kJ/mol

Reactant: C=C(C)CN(C)[SiH2]C
Product: C[C@H]1CN(C)[Si@@H](C)C1
Barrier: 253 ± 2 kJ/mol
Reaction energy: -99 ± 2 kJ/mol

Reactant: C=C(C)CN(C)[SiH2]C
Product: C.C=C(C)/C=N/[SiH2]C
Barrier: 375 ± 9 kJ/mol
Reaction energy: 20 ± 2 kJ/mol


Reactant: c1cc(C2CC2)ccc1C1CCC1
Product: C=CCc1ccc(C2CCC2)cc1
Barrier: 272 ± 9 kJ/mol
Reaction energy: -21 ± 2 kJ/mol